Isomers, calculated energies in kcal/mol (gas phase, no zero-point energy; best shapes found; ±0.6 kcal/mol)

isomer,energy
N/C=C\P(O)SCC=O,0.0
NCC1OC=CSP1O,4.6
NC/C=[P+](\[O-])S/C=C\O,22.8
NCC1OC2C[S+]2P1[O-],32.0
NC/C(O/C=C\S)=P\O,41.1

isomer,energy
C=C1[C@@H](C)OC[C@H]1[SiH3],0.0
C=CC(=C)C([SiH3])CO,10.5
C=C[C@@]1(C)[C@@H](O)[C@H]1[SiH3],15.9
OCC([SiH3])C1=CCC1,18.4
C=C[C@]1(C)[SiH2][C@H]1CO,22.8

isomer,energy
CN/C(=C\C(=O)OC)CF,0.0
C/N=C(\CF)CC(=O)OC,6.8
C/N=C(/C=C(\O)OC)CF,31.1
COC1(O)C/C(=C\F)N1C,37.2

isomer,energy
S=C1CCC(Br)O1,0.0
S=C1CC(Br)CO1,2.2
O=C(Br)CCC=S,6.0
SC1=CCC(Br)O1,12.5
O=CCCC(=S)Br,13.3